Computed reactions and their energies (electronic energies, gas phase; reactants and products apart; closed-shell steps only; machine-learned potential)

product, reaction energy (kcal/mol)

**NCCN=S.OCC1C=C1S**
NCCN([S-])[C@@H]1C(=[SH+])[C@@H]1CO	-20.9 ± 2.1


**CCC(=C=C=O)CC**
C=C.CCC#CC=O	30.6 ± 0.3
C/C=C(/C=C=O)CC	-12.8 ± 0.3
C=C.CCC=C=C=O	30.2 ± 0.3
C/C=C(\C#CO)CC	16.4 ± 0.3
CCC#CC(=O)CC	-3.0 ± 0.3
C=C(CC)C(C)=C=O	-13.5 ± 0.3
CCC1=CC(=O)CC1	-39.0 ± 0.3


**Fc1ccc(Cl)o1.NCC#CSN**
NCC1=C(SN)[C@@]2(Cl)C=C[C@]1(F)O2	-27.8 ± 0.9
NC=C=C(SN)[C@@H]1C=C(F)O[C@H]1Cl	-22.9 ± 0.9
NCC#CSNC1(Cl)CC=C(F)O1	-15.8 ± 0.9


**O=C1CNC=CN1CSS**
O=C1CNCC2SSCN12	-5.5 ± 0.7
OC1=CNC=CN1CSS	27.2 ± 0.7
C=C=O.N=C/C=N/CSS	49.0 ± 0.7
[O-]C1=CNCC=[N+]1CSS	41.9 ± 0.7
O=CC/N=C\C=N\CSS	35.3 ± 0.7
C=N/C=C\N(C=O)CSS	19.7 ± 0.7


**CSCC1=C(O)CNC=C1**
C=C1C=CNCC1=O.CS	13.2 ± 0.7
C=C(O)/C(=C\C=N)CSC	17.0 ± 0.7
C=C1C=CNCC1O.C=S	29.9 ± 0.7
CSCC1=CC=NCC1O	3.9 ± 0.7
CSCC1=CCNC=C1O	4.9 ± 0.7
CSCC1=CCN2CC12O	21.2 ± 0.7
CSCC1=CCNCC1=O	-2.6 ± 0.7


**C=C(S)C1(C)C=C=C(Cl)OC1**
C=C1S[C@@]2(Cl)C=C[C@]1(C)CO2	-50.9 ± 0.8
C=C(S)C(C)(C=O)CC#CCl	-14.8 ± 0.8
CC(=S)C1(C)C=C=C(Cl)OC1	-1.8 ± 0.8


**C=NC(S)OC.CCNCC**
CCN(CC)CNC(S)OC	-18.5 ± 0.8


**CC[C@@H](C)[C@@](S)(Br)CC**
CC[C-]([SH+]Br)C(C)CC	23.3 ± 0.7
CC/C(C)=C(/Br)CC.S	16.6 ± 0.6
C/C=C(/Br)C(C)CC.S	17.2 ± 0.6
CCC(=S)Br.CCCC	17.8 ± 0.6


**C[C@@H]1CP(N)[C@@H](C=O)O1**
CC(=O)CP(N)/C=C\O	0.0 ± 0.6
CC(CP=N)OCC=O	26.8 ± 0.6


**C#CC1CC=N1.ON=C1SS1**
C#CC1=NC(N(O)C2SS2)C1	-21.9 ± 0.8
C#CC1C=CN1C1(NO)SS1	-11.3 ± 0.8
C=C(ON=C1SS1)C1CC=N1	-33.8 ± 0.8


**C[C@@H]1O[Si@@H]1Br.N=COC=C=O**
C[C@H]([O+](C=N)C=C=O)[Si@H]([O-])Br	14.0 ± 0.8


**C[C@@H]1[C@@H](N)C[C@@]1(C)O**
C/C=C\N.C=C(C)O	16.6 ± 0.6
CC1=C[C@H](N)[C@H]1C.O	18.5 ± 0.6
CC(=O)[C@H](C)[C@H](C)N	-15.0 ± 0.6
CCC(N)CC(C)=O	-14.7 ± 0.6
CC1=CCC1(C)O.N	18.2 ± 0.6
CC(C=N)C(C)(C)O	-8.3 ± 0.6
CCC(C)(O)CC=N	-5.3 ± 0.6